Calculated reaction energies (electronic energies, gas phase; reactants and products apart; closed-shell steps only)

Reactant: [BH3-]/[O+]=C/CC=C
Product: BOCCC=C
Reaction energy: -39.4 ± 0.4 kcal/mol

Reactant: [BH3-]/[O+]=C/CC=C
Product: BO[C@@H]1C[C@H]1C
Reaction energy: -33.8 ± 0.4 kcal/mol

Reactant: [BH3-]/[O+]=C/CC=C
Product: [BH3-][OH+]C1CC1=C
Reaction energy: +28.9 ± 0.4 kcal/mol

Reactant: C[C@@H]1C[C@](C)(CC=S)O1
Product: C=C1CC(C)O1.C=CS
Reaction energy: +27.0 ± 0.6 kcal/mol

Reactant: C[C@@H]1C[C@](C)(CC=S)O1
Product: C/C(=C\C=S)CC(C)O
Reaction energy: -8.9 ± 0.6 kcal/mol

Reactant: C[C@@H]1C[C@](C)(CC=S)O1
Product: C/C(=C/C=S)CC(C)O
Reaction energy: -10.4 ± 0.6 kcal/mol

Reactant: C[C@@H]1C[C@](C)(CC=S)O1
Product: C=C(C)CC=S.CC=O
Reaction energy: +11.1 ± 0.6 kcal/mol

Reactant: C[C@@H]1C[C@](C)(CC=S)O1
Product: C[C@@H]1C[C@](C)(/C=C/S)O1
Reaction energy: +1.3 ± 0.6 kcal/mol

Reactant: C[C@@H]1C[C@](C)(CC=S)O1
Product: C=CC.CC(=O)CC=S
Reaction energy: +8.5 ± 0.6 kcal/mol

Reactant: C[C@@H]1C[C@](C)(CC=S)O1
Product: C=C(CC=S)CC(C)O
Reaction energy: -2.1 ± 0.6 kcal/mol

Reactant: C[C@@H]1C[C@](C)(CC=S)O1
Product: C=CCC(C)(O)CC=S
Reaction energy: -3.8 ± 0.6 kcal/mol

Reactant: CN[Si](C)(O)SC
Product: C.CN[Si](=O)SC
Reaction energy: +31.6 ± 0.5 kcal/mol

Reactant: CN[Si](C)(O)SC
Product: C=S.CN[SiH](C)O
Reaction energy: +52.7 ± 0.5 kcal/mol

Reactant: CN[Si](C)(O)SC
Product: C.C/N=[Si](\O)SC
Reaction energy: +50.3 ± 0.5 kcal/mol

Reactant: C=C(Br)/C(Br)=C(/C)C(C)=O
Product: CC1=C(C)C(Br)=C(Br)CO1
Reaction energy: -3.5 ± 0.7 kcal/mol

Reactant: C=C(Br)/C(Br)=C(/C)C(C)=O
Product: CC(=O)C1(C)CC(Br)=C1Br
Reaction energy: +2.7 ± 0.7 kcal/mol

Reactant: C=C(Br)/C(Br)=C(/C)C(C)=O
Product: C=C1OC(C)=C(C)C1(Br)Br
Reaction energy: -5.6 ± 0.7 kcal/mol

Reactant: C=C(Br)/C(Br)=C(/C)C(C)=O
Product: C=C(Br)C1(Br)OC(C)=C1C
Reaction energy: +21.8 ± 0.7 kcal/mol

Reactant: C=C(Br)/C(Br)=C(/C)C(C)=O
Product: C[C@@]12CC(Br)=C(Br)[C@]1(C)O2
Reaction energy: +1.4 ± 0.7 kcal/mol

Reactant: C=C(Br)/C(Br)=C(/C)C(C)=O
Product: CC/C(Br)=C(/Br)C(C)=C=O
Reaction energy: +4.2 ± 0.7 kcal/mol

Reactant: C=C(Br)/C(Br)=C(/C)C(C)=O
Product: C=C(C(C)=O)/C(Br)=C(\C)Br
Reaction energy: -0.7 ± 0.7 kcal/mol

Reactant: C=C(Br)/C(Br)=C(/C)C(C)=O
Product: C=C(O)/C(C)=C(/Br)C(=C)Br
Reaction energy: +11.5 ± 0.7 kcal/mol

Reactant: CC(C)(C)C(C)(Br)C#CN
Product: CC(=C=C(N)Br)C(C)(C)C
Reaction energy: -2.9 ± 0.7 kcal/mol

Reactant: CC(C)(C)C(C)(Br)C#CN
Product: C=C(C)C.CC(Br)=C=CN
Reaction energy: +19.9 ± 0.7 kcal/mol

Reactant: CC(C)(C)C(C)(Br)C#CN
Product: CC(C)(C)C(C)(Br)C=C=N
Reaction energy: -11.9 ± 0.7 kcal/mol

Reactant: C/C(=C\N)CO.C=CCCO
Product: C[C@@H](CCO)[C@@](C)(C=N)CO
Reaction energy: -25.0 ± 0.8 kcal/mol

Reactant: C/C(=C\N)CO.C=CCCO
Product: C[C@@H](CO)[C@@H](N)C/C=C/CO
Reaction energy: -19.3 ± 0.8 kcal/mol

Reactant: OC1(CS)OP1
Product: O=C(CS)OP
Reaction energy: -21.8 ± 0.4 kcal/mol

Reactant: OC1(CS)OP1
Product: O.SCC1=PO1
Reaction energy: +36.6 ± 0.4 kcal/mol

Reactant: C=C1C=CCCO1
Product: C=C=CC=C.C=O
Reaction energy: +48.7 ± 0.3 kcal/mol

Reactant: C=C1C=CCCO1
Product: CC1=CC=CCO1
Reaction energy: -1.7 ± 0.3 kcal/mol

Reactant: C=C1C=CCCO1
Product: C=C/C=C\C(C)=O
Reaction energy: -0.9 ± 0.3 kcal/mol

Reactant: C=C1C=CCCO1
Product: C=C/C=C\C(=C)O
Reaction energy: +9.7 ± 0.3 kcal/mol

Reactant: C=C1C=CCCO1
Product: C#C/C=C\CCO
Reaction energy: +29.9 ± 0.3 kcal/mol

Reactant: C/C=C\C(=O)/C(C)=C(/C)O
Product: C/C=C\C(O)=C(/C)C(C)=O
Reaction energy: -0.4 ± 0.4 kcal/mol

Reactant: C/C=C\C(=O)/C(C)=C(/C)O
Product: C.C/C=C\C(=O)C(C)=C=O
Reaction energy: +20.0 ± 0.4 kcal/mol

Reactant: CONC1=CCN(C)O1
Product: C=O.CN1CCC(=N)O1
Reaction energy: -37.4 ± 0.6 kcal/mol

Reactant: CONC1=CCN(C)O1
Product: CONC(=O)C1CN1C
Reaction energy: -35.4 ± 0.6 kcal/mol

Reactant: C=C(C)C(=N)C(C)(C)S
Product: CC(C)=C=N.CC(C)=S
Reaction energy: +26.9 ± 0.6 kcal/mol

Reactant: C=C(C)C(=N)C(C)(C)S
Product: C=C(C)S.CC(C)=C=N
Reaction energy: +31.3 ± 0.6 kcal/mol

Reactant: C=C(C)C(=N)C(C)(C)S
Product: CC(C)(S)C1=NC1(C)C
Reaction energy: +16.0 ± 0.6 kcal/mol

Reactant: C=C(C)C(=N)C(C)(C)S
Product: C=C(C)C#N.CC(C)S
Reaction energy: +5.3 ± 0.6 kcal/mol

Reactant: C=C1SCCC1(C)SC
Product: C=S.CC1=C(C)SCC1
Reaction energy: +25.5 ± 0.6 kcal/mol

Reactant: C=C1SCCC1(C)SC
Product: C=CC(C)(SC)C(=C)S
Reaction energy: +23.2 ± 0.6 kcal/mol

Reactant: C=C1SCCC1(C)SC
Product: C=CC(C)(SC)C(C)=S
Reaction energy: +19.4 ± 0.6 kcal/mol